Isomers, calculated energies in kcal/mol (gas phase, electronic energies; best shapes found; machine-learned potential)

isomer,energy
C=N/C=C/C(C)=O,0.0
CC(=O)[C@H]1[C@@H]2CN21,27.1 ± 0.5
C=C(O)[C@H]1[C@@H]2CN21,38.8 ± 0.5

isomer,energy
C/C(Cl)=C/C(=N)C(C)C,0.0
C=C(Cl)/C=C(\N)C(C)C,1.3 ± 0.6
C[C@H]1C[C@H]([C@@H](C)Cl)C1=N,2.7 ± 0.6
CC(C)C(C)(Cl)C=C=N,8.5 ± 0.6
CC(Cl)=C=C(N)C(C)C,15.2 ± 0.6

isomer,energy
N/C(Br)=N\C=O,0.0
BrC1N=CON1,43.6 ± 0.4
O=CN1NC1Br,52.9 ± 0.4

isomer,energy
C=C(C=O)c1ccc(N)cc1,0.0
Nc1ccc(C2CC2=O)cc1,23.1 ± 0.8
N=C1C=CC(C2CC2=O)=CC1,50.0 ± 0.8

isomer,energy
O=C1CC=CO1,0.0
O=C1C=COC1,9.9 ± 0.3
O=C=CCC=O,21.2 ± 0.3
O=C=C/C=C\O,26.5 ± 0.3
O=CC1CC1=O,39.6 ± 0.3
O=C/C=C1/CO1,47.3 ± 0.3
O=C1C/C1=C/O,53.7 ± 0.3

isomer,energy
FC#C/N=C1\CS1,0.0
FC1=C=NC(=S)C1,1.5 ± 2.1
FC#CN=C=CS,7.4 ± 0.5
FC=C=NC1=CS1,8.0 ± 0.5

isomer,energy
C=C(C=O)c1ccc(OC)cc1,0.0
COc1ccc(C2CC2=O)cc1,23.0 ± 0.5
COc1ccc(C2C=C2O)cc1,43.0 ± 0.5

isomer,energy
CO[C@H]1C[C@@H](C)OC1=O,0.0
C/C=C/C(OC)C(=O)O,9.6 ± 0.4
CO[C@@H]1C(=O)[C@H]1[C@@H](C)O,55.1 ± 0.4
CO[C@H]1[C@@H]2[C@@H](C)O[C@@]21O,59.6 ± 0.4

isomer,energy
C=C(C=O)c1cccs1,0.0
O=C1CC1c1cccs1,23.7 ± 0.6
O=C1C=C2C=CC(C1)S2,48.5 ± 0.7

isomer,energy
C=C1CC(=O)P(F)N1,0.0
CC1=NP(F)C(=O)C1,2.7 ± 0.6
Cc1cc(O)p(F)n1,6.5 ± 0.6
CC(=C/C=O)/N=P/F,9.9 ± 0.6
CC(=C/C=O)/N=P\F,10.0 ± 0.6
CC(C=C=O)/N=P\F,17.8 ± 0.6